Calculated reactions, lowest barriers found (gas phase, electronic energies; relative to separate molecules; products apart, ions in contact; closed-shell steps only)

product, barrier, reaction energy (eV)

CCCC(=O)[S+](C)C(C)=O
CCCC(=O)SCC(C)=[OH+]	3.35 ± 0.09	-0.60 ± 0.03

* * *

C#CC#N.C=COC
COC1C=C=C=NC1	1.90 ± 0.03	1.21 ± 0.02
CO/C=C/C=C=C=N	2.36 ± 0.02	-0.27 ± 0.02

* * *

C[Si](C)(C)C#N.N
C.C[Si](C)(N)C#N	2.09 ± 0.02	-0.64 ± 0.02
C[Si](C)(C)C(=N)N	2.81 ± 0.02	0.15 ± 0.02
C[Si](C)(C)/C=N/N	3.92 ± 0.09	1.31 ± 0.02

* * *

CC1=C(O)OC(C)N[Si]1(N)N
CC(=C=O)[Si](N)(N)NC(C)O	1.87 ± 0.03	0.29 ± 0.03
C/C=N/[Si](N)(N)C(C)C(=O)O	1.96 ± 0.03	-0.36 ± 0.03
C[C@@H]1C(=O)O[C@@H](C)N[Si]1(N)N	2.29 ± 0.03	-0.51 ± 0.03

* * *

CC(C)C#N.[SiH4]
CC(C)/C=N/[SiH3]	2.20 ± 0.02	-0.83 ± 0.02
CC(C)C(=N)[SiH3]	2.90 ± 0.02	-0.27 ± 0.02
CC(C)([SiH3])C#N.[H][H]	3.38 ± 0.02	0.32 ± 0.02
CC(C#N)C[SiH3].[H][H]	3.54 ± 0.02	0.33 ± 0.02

* * *

CC(Br)/C(=C\N)CP
C/C=C(\C=[NH2+])CP.[Br-]	0.78 ± 0.02	0.57 ± 0.03
C[C@@H](Br)[C@@]1(CN)CP1	2.57 ± 0.03	0.01 ± 0.03
C[C@@H](Br)[C@@H](C=N)CP	2.85 ± 0.03	0.11 ± 0.02
C.N=C/C(=C/Br)CP	3.14 ± 0.02	0.83 ± 0.02
C.N=C/C(=C\Br)CP	3.54 ± 0.03	0.92 ± 0.02